Loss of carbon dioxide, calculated (gas phase, electronic energies; products apart; closed-shell steps only)

(barrier, reaction energy; kcal/mol)
- O=C(O)C=C=CC1CC1 → C#CCC1CC1.O=C=O: 46.0 ± 0.4, -1.9 ± 0.4
- C=C=CC(=O)O → C#CC.O=C=O: 44.6 ± 0.2, -5.2 ± 0.2
- C=C=CC(=O)O → C=C=C.O=C=O: 67.7 ± 0.3, -3.8 ± 0.2
- C=CC=C=CC(=O)O → C#CCC=C.O=C=O: 48.7 ± 0.3, +0.8 ± 0.3
- C=CCC=C=CCC(=O)O → C=CCC=C=CC.O=C=O: 75.4 ± 0.4, -5.9 ± 0.4
- C=CC=C=CC(=O)O → C=C=CC=C.O=C=O: 67.9 ± 0.3, -3.8 ± 0.3
- CC(F)(/C=C(\F)CN)OC=O → C/C(F)=C/C(F)CN.O=C=O: 51.2 ± 0.8, -16.5 ± 0.8
- O=C(O)CC=C=CCCl → CC=C=CCCl.O=C=O: 76.0 ± 0.6, -6.1 ± 0.6
- O=C(O)C=C=CC1CC1 → C=C=CC1CC1.O=C=O: 67.1 ± 0.4, -3.1 ± 0.4
- C#CC=C=CC(=O)O → C#CC=C=C.O=C=O: 68.3 ± 0.3, -4.7 ± 0.3